Ring closure (ring of 5): 8 computed examples (electronic energies, gas phase; closed-shell steps only; from a machine-learned potential)

barrier, reaction energy in kcal/mol
NOCC1(N(O)PO)SC1=S | OPN(O)[C@]12CO[NH2+][C@@]1([S-])S2 | 18.4 ± 0.8 | 1.1 ± 0.8
O=CC(=S)/C(=C\O)CBr | OC1[O+]=CC([S-])=C1CBr | 36.5 ± 0.6 | 23.4 ± 2.1
C#CN(C)C(N)C(=N)Cl | CN1[C-]=C[NH2+]C1C(=N)Cl | 36.8 ± 0.7 | 33.8 ± 0.8
C=C(CN)/C(=N\N)OC | COC1=C(CN)C[NH2+][N-]1 | 38.9 ± 0.6 | 25.3 ± 0.6
C#CSC(=C)C(C)C | CC(C)C1=[S+][C-]=CC1 | 43.5 ± 0.6 | 19.1 ± 0.6
C=CN1CC=C(C(C)=O)C1=C | CC(=O)C1=CC[N+]2=CCC[C-]12 | 47.3 ± 0.8 | 19.5 ± 0.8
C=C=N/C(=C\CC)SN | CCC1C[C]N=C1SN | 51.2 ± 0.6 | 29.4 ± 2.1
C=CN1CC=C(C(C)=O)C1=C | C=C1/C(=C(/C)[O-])C2CC=[N+]1C2 | 63.4 ± 2.1 | 56.8 ± 2.1